Calculated reaction energies (gas phase, no zero-point energy; reactants and products apart; closed-shell steps only; machine-learned potential, ±0.8 kcal/mol)

C#CCC=N.Nc1ccccc1

| product | reaction energy (kcal/mol) | kind |
|---|---|---|
| N=CCC1=C[C@@H]2C=C[C@H]1C(N)=C2 | -6.6 | [4+2] cycloaddition |
| N=CCC1=C[C@@H]2C=C[C@H]1C=C2N | -5.6 | [4+2] cycloaddition |
| C=C(CC=N)C1C=CC=CC1=N | -8.7 | addition |
| N=CC=C=CC1C=CC=C(N)C1 | 1.6 | addition |
| C#CCCNC1C=CC=CC1=N | 15.3 | addition |
| C#CC/C=N/C1C=CC=C(N)C1 | 11.9 | addition |
| C#CC/C=N\C1(N)C=CC=CC1 | 21.0 | addition |

N=CCC1CC1.NN

| product | reaction energy (kcal/mol) | kind |
|---|---|---|
| NNC(N)CC1CC1 | -18.2 | addition |
| CC1CC1.N=CNN | -10.3 |  |